Computed reactions and their energies (gas phase, no zero-point energy; relative to separate molecules; closed-shell steps only; ±0.6 kcal/mol)

CC1=CCO1.CCc1cn(C)oso1
  C/C(=C/CO)CCc1cn(C)oso1   ΔE -32.5 kcal/mol


CC1CCSC1=C=O
  C=CCCSC#CO   ΔE 48.3 kcal/mol
  C=CC(C)C(=S)C=O   ΔE 13.0 kcal/mol
  C=CCCSC=C=O   ΔE 17.1 kcal/mol
  CC(=O)C1=CCCS1   ΔE -12.2 kcal/mol


CC(=C=C=O)[SiH](C)C
  CC1C(=C=O)[Si]1(C)C   ΔE -8.6 kcal/mol
  CC1=C(C=O)[Si]1(C)C   ΔE -2.1 kcal/mol
  C=CC(=C=O)[SiH](C)C   ΔE -21.6 kcal/mol
  CC#C[C]O[SiH](C)C   ΔE 31.2 kcal/mol
  CC1=C=C(O)C[SiH]1C   ΔE 20.7 kcal/mol


Nc1conn1.OC(O)S
  NC1=NNOC1SC(O)O   ΔE 0.3 kcal/mol
  NC1=NN(SC(O)O)OC1   ΔE 13.8 kcal/mol